Easiest reactions found, calculated (electronic energies, gas phase; products apart; closed-shell steps only)

Start: C[C@@H](NO)[C@@](C)(Cl)Br
* C[C@@H]([NH2+][O-])[C@@](C)(Cl)Br, activation energy 48.0 ± 0.6 kcal/mol, reaction energy 19.2 ± 0.6 kcal/mol  ([1,2] hydrogen shift)
* Br.C/C(Cl)=C(/C)NO, activation energy 52.2 ± 0.6 kcal/mol, reaction energy 17.1 ± 0.6 kcal/mol  (loss of hydrogen bromide)
* C=C(Br)C(C)NO.Cl, activation energy 53.4 ± 0.6 kcal/mol, reaction energy 18.0 ± 0.6 kcal/mol  (loss of hydrogen chloride)
* C/C(Br)=C(\C)NO.Cl, activation energy 57.0 ± 0.6 kcal/mol, reaction energy 16.6 ± 0.6 kcal/mol  (loss of hydrogen chloride)
* CC(=N)C(C)(Cl)Br.O, activation energy 61.2 ± 0.6 kcal/mol, reaction energy -27.4 ± 0.6 kcal/mol  (loss of water)
* C=CC(C)(Cl)Br.NO, activation energy 74.5 ± 0.6 kcal/mol, reaction energy 23.6 ± 0.6 kcal/mol


Start: Cc1cc(CCCl)no1
* C=Cc1cc(C)on1.Cl, activation energy 61.1 ± 0.6 kcal/mol, reaction energy 16.9 ± 0.6 kcal/mol  (loss of hydrogen chloride)
* CC(=O)/C=C1\NC1CCl, activation energy 71.9 ± 0.6 kcal/mol, reaction energy 19.6 ± 0.6 kcal/mol
* C=C1C=C(CCCl)[N-][OH+]1, activation energy 98.6 ± 0.6 kcal/mol, reaction energy 72.9 ± 0.7 kcal/mol  ([1,3] hydrogen shift)
* C=C1C=C(CCCl)NO1, activation energy 104.1 ± 0.6 kcal/mol, reaction energy 30.9 ± 0.6 kcal/mol  ([1,5] hydrogen shift)
* C=C=CC(CCCl)N=O, activation energy 137.8 ± 2.1 kcal/mol, reaction energy 66.5 ± 0.6 kcal/mol


Start: CO[C@@H](C)[C@@H](O)C(C)C
* C=CC(O)C(C)C.CO, activation energy 66.8 ± 0.4 kcal/mol, reaction energy 19.4 ± 0.4 kcal/mol  (loss of methanol)
* CO/C(C)=C/C(C)C.O, activation energy 74.5 ± 0.4 kcal/mol, reaction energy 9.6 ± 0.4 kcal/mol  (loss of water)
* COC(C)C=C(C)C.O, activation energy 74.8 ± 0.4 kcal/mol, reaction energy 11.9 ± 0.4 kcal/mol  (loss of water)
* C/C=C(/O)C(C)C.CO, activation energy 76.2 ± 0.4 kcal/mol, reaction energy 14.6 ± 0.4 kcal/mol  (loss of methanol)
* CC(C)C=O.CCOC, activation energy 91.8 ± 0.4 kcal/mol, reaction energy 15.8 ± 0.4 kcal/mol
* CCC.COC(C)C=O, activation energy 92.1 ± 0.4 kcal/mol, reaction energy 16.6 ± 0.4 kcal/mol


Start: O=C1CNCC1(O)Br
* Br.O=C1CNCC1=O, activation energy 39.9 ± 0.6 kcal/mol, reaction energy 20.4 ± 0.6 kcal/mol  (loss of hydrogen bromide)
* Br.O=C1CNC=C1O, activation energy 46.5 ± 0.6 kcal/mol, reaction energy 11.3 ± 0.6 kcal/mol  (loss of hydrogen bromide)
* O.O=C1CNC=C1Br, activation energy 81.8 ± 0.6 kcal/mol, reaction energy 8.4 ± 0.6 kcal/mol  (loss of water)
* OC1=CNCC1(O)Br, activation energy 82.9 ± 0.6 kcal/mol, reaction energy 11.2 ± 0.6 kcal/mol  ([1,3] hydrogen shift)
* O[C@]1(Br)CN2C[C@]21O, activation energy 84.0 ± 0.6 kcal/mol, reaction energy 39.1 ± 0.6 kcal/mol
* CNCC(=O)C(=O)Br, activation energy 91.8 ± 0.6 kcal/mol, reaction energy 9.8 ± 0.6 kcal/mol


Start: C[C@@H]1OCN[C@@H]1S
* C[C@@H]1OC[NH2+][C@@H]1[S-], activation energy 30.0 ± 0.5 kcal/mol, reaction energy 21.3 ± 0.5 kcal/mol  ([1,3] hydrogen shift)
* CC1C=NCO1.S, activation energy 38.9 ± 0.5 kcal/mol, reaction energy 11.5 ± 0.5 kcal/mol  (loss of hydrogen sulfide)
* C=N[C@H](S)[C@H](C)O, activation energy 66.4 ± 0.5 kcal/mol, reaction energy 5.7 ± 0.5 kcal/mol
* C=CC(S)NCO, activation energy 67.8 ± 0.5 kcal/mol, reaction energy 13.4 ± 0.5 kcal/mol
* CC1OCNC1=S.[H][H], activation energy 75.2 ± 0.5 kcal/mol, reaction energy 14.1 ± 0.5 kcal/mol  (loss of hydrogen)
* C/C=C(/S)NCO, activation energy 87.0 ± 0.5 kcal/mol, reaction energy 5.2 ± 0.5 kcal/mol
* C/C=C/NCOS, activation energy 91.0 ± 2.1 kcal/mol, reaction energy 23.2 ± 0.5 kcal/mol


Start: C#CN(C=C)CN
* C=C=NC=C.C=N, activation energy 39.3 ± 0.5 kcal/mol, reaction energy 8.4 ± 0.5 kcal/mol
* NC[N+]1=CCC=[C-]1, activation energy 44.1 ± 0.5 kcal/mol, reaction energy 10.2 ± 0.5 kcal/mol  (ring closure (ring of 5))
* C#C/N=C/C.C=N, activation energy 44.2 ± 0.5 kcal/mol, reaction energy 16.7 ± 0.5 kcal/mol
* C#C/N=C\C.C=N, activation energy 47.0 ± 0.5 kcal/mol, reaction energy 17.0 ± 0.5 kcal/mol
* C#CNC=C.C=N, activation energy 54.7 ± 0.6 kcal/mol, reaction energy 21.7 ± 0.5 kcal/mol
* C#C.C=C=NCN, activation energy 66.7 ± 0.5 kcal/mol, reaction energy 23.7 ± 0.5 kcal/mol  (loss of acetylene)